Calculated relative energies of isomers, kcal/mol (electronic energies, gas phase; best shapes found; machine-learned potential)

| isomer | energy |
|---|---|
| OC1CCCC1=S | 0.0 |
| OC1CCC=C1S | 2.6 ± 0.5 |
| CC/C=C(/S)C=O | 9.3 ± 0.5 |
| O=CCC/C=C/S | 13.6 ± 0.5 |
| S[C@@]12CCC[C@@H]1O2 | 14.2 ± 0.5 |
| OCCCC=C=S | 25.3 ± 0.5 |

| isomer | energy |
|---|---|
| C/C=C1\OC(CF)=CC1C | 0.0 |
| C/C=C/[C@@]1(C)CC(=O)[C@H]1F | 6.0 ± 0.7 |
| CC=C=C(C)CC(=O)CF | 14.6 ± 0.7 |
| CC=C=C(C)C/C(O)=C\F | 25.5 ± 0.7 |

| isomer | energy |
|---|---|
| COC(=O)[C@@H]1CC[C@H]2C=CC=C12 | 0.0 |
| C#CCC1=CCCC1C(=O)OC | 26.7 ± 0.5 |
| C#C[C@@H]1[C@@H]2CC[C@H](C(=O)OC)[C@H]12 | 34.4 ± 0.5 |
| C#C[C@@H]1[C@@H]2CC[C@@H](C(=O)OC)[C@H]12 | 34.4 ± 0.5 |
| CO[C@@H]1OC=C=CC2=CCC[C@@H]21 | 56.6 ± 0.5 |

| isomer | energy |
|---|---|
| CC(=O)OC1C=CCC1 | 0.0 |
| C=C1O[C@@H]2CC[C@@H](C2)O1 | 19.4 ± 0.4 |
| C=C(O)OC1C=CCC1 | 25.9 ± 0.4 |

| isomer | energy |
|---|---|
| CC(C)C1=NCC(PO)C1 | 0.0 |
| CC(C)C1=NCC(O)PC1 | 17.7 ± 0.7 |
| CC(C)/C(CP)=N/CC=O | 31.0 ± 0.7 |
| C/N=C(\C=[PH]=CO)C(C)C | 77.1 ± 0.7 |

| isomer | energy |
|---|---|
| C=NOC/C(C)=[N+](\C)[S-] | 0.0 |
| C=NOCC1(C)SN1C | 4.5 ± 0.6 |
| C=NOCC(=C)N(C)S | 5.3 ± 0.6 |

| isomer | energy |
|---|---|
| O=C1N[C@@H]2CC[C@H]1C2 | 0.0 |
| NC(=O)C1C=CCC1 | 5.9 ± 0.6 |
| N=C(O)C1C=CCC1 | 16.8 ± 0.6 |
| N/C(O)=C1\C=CCC1 | 25.6 ± 0.6 |
| N[C@@]1(O)[C@@H]2C=CC[C@@H]21 | 39.1 ± 0.6 |

| isomer | energy |
|---|---|
| C[C@H]1CC[C@@](N)(P)OC1=S | 0.0 |
| NC1(P)CCCCC(=S)O1 | 3.4 ± 0.7 |
| N[C@@]1(P)CC[C@@H]2C[C@]2(S)O1 | 17.9 ± 0.7 |
| N[C@@](O)(P)CC[C@@H]1CC1=S | 36.8 ± 0.7 |

| isomer | energy |
|---|---|
| C#C/C(=C/S)NC(C)=O | 0.0 |
| C#CC(N)(C=S)C(C)=O | 17.5 ± 0.6 |
| C#C[C@@]1(C=S)N[C@]1(C)O | 31.2 ± 0.6 |
| O=C1CC[C-]2[NH2+]C12C=S | 41.9 ± 0.6 |

| isomer | energy |
|---|---|
| O=CC(=O)OCO | 0.0 |
| COOC(=O)C=O | 67.4 ± 0.3 |
| COC1(C=O)OO1 | 83.7 ± 0.3 |
| COOC1OC1=O | 88.6 ± 0.3 |
| COC(=O)/C=[O+]\[O-] | 99.9 ± 0.3 |
| CO[C@@]12OO[C@@H]1O2 | 113.8 ± 0.3 |